[1,4] hydrogen shift: 12 computed examples (gas phase, no zero-point energy; closed-shell steps only; machine-learned potential)

(barrier, reaction energy; kcal/mol)
CSCC(C)(O)[OH2+] | C[SH+]CC(C)(O)O | 3.5 ± 0.5 | -3.7 ± 0.5
CC(=O)OCC(C)(O)[OH2+] | CC(=O)[OH+]CC(C)(O)O | 5.3 ± 0.4 | +2.4 ± 0.4
C#CC=[N+]=N[BH2-]C | C#CC/N=N/BC | 19.3 ± 0.5 | -33.8 ± 0.5
CN(O)/C=C/O | C/[N+]([O-])=C/CO | 31.7 ± 0.4 | -8.4 ± 0.5
ClCC1=C2NC2CN1 | Cl/C=C1/NCC2[NH2+][C-]12 | 45.6 ± 0.6 | +5.5 ± 0.6
N/C=C(/O)C#CF | [NH2+]=CC([O-])=C=CF | 56.0 ± 2.1 | -2.7 ± 0.5
C/C=N/CN=C=C(C)C | C/C=N/C=N\[C]C(C)C | 57.4 ± 0.7 | +16.6 ± 0.7
N=C=C(N)/C=C/O | [NH+]#C/C([NH-])=C/CO | 62.6 ± 0.5 | +41.0 ± 2.1
N=C=C1O[SiH2][C@]2(Cl)C[C@H]12 | N=C[C-]1[O+]=[SiH][C@]2(Cl)C[C@H]12 | 64.8 ± 0.6 | +21.4 ± 2.1
COC(=O)/C=C\Br | C=[O+][C-](O)/C=C\Br | 67.8 ± 0.5 | +61.2 ± 0.5
CS(=O)/C=C/Br | C=S(=O)=CCBr | 70.2 ± 0.5 | +42.2 ± 0.4
CC#CC(N[SiH3])=C(N)N | CC=C=C([N-][SiH3])C(N)=[NH2+] | 70.8 ± 0.6 | +17.2 ± 0.7